Computed reactions and their energies (gas phase, no zero-point energy; products apart; closed-shell steps only; from a machine-learned potential)

Start: C=CC(=O)CC
  CCC1=CCO1   reaction energy +26.9 ± 0.2 kcal/mol
  C=C.CC=C=O   reaction energy +32.0 ± 0.2 kcal/mol
  C=C/C(O)=C\C   reaction energy +10.0 ± 0.2 kcal/mol
  C[C@H]1C(=O)[C@@H]1C   reaction energy +23.7 ± 0.2 kcal/mol
  C=C/C(O)=C/C   reaction energy +8.5 ± 0.2 kcal/mol

* * *

Start: CC(=O)CC(=O)/C=C/F
  C=C(C)OC(F)C=C=O   reaction energy +20.3 ± 0.6 kcal/mol
  C=C1CC(O)(/C=C/F)O1   reaction energy +27.3 ± 0.6 kcal/mol
  C/C(O)=C/C(=O)/C=C/F   reaction energy -4.4 ± 0.6 kcal/mol
  CC(=O)/C=C(O)/C=C/F   reaction energy -4.5 ± 0.6 kcal/mol
  C=C1CC(=O)CC(F)O1   reaction energy -1.4 ± 0.6 kcal/mol
  C=C(C)O.O=C=C=CF   reaction energy +49.9 ± 0.6 kcal/mol
  C=C1CC(=O)C(CF)O1   reaction energy +5.2 ± 0.6 kcal/mol
  CC(=O)CC(O)=C=CF   reaction energy +27.0 ± 0.6 kcal/mol
  CC1=CC(=O)CC(F)O1   reaction energy -14.1 ± 0.6 kcal/mol
  CC1=CC(=O)C(CF)O1   reaction energy -7.5 ± 0.6 kcal/mol
  C[C@]12CC(=C[C@H](F)O1)O2   reaction energy +63.0 ± 0.6 kcal/mol

* * *

Start: CC(C)(C)/C=C/C(=O)C[N+](=O)[O-]
  C=[N+]([O-])OC(=O)/C=C/C(C)(C)C   reaction energy +9.0 ± 0.8 kcal/mol
  CC(C)(C)/C=C/C(=O)/C=[N+](/[O-])O   reaction energy +2.4 ± 0.8 kcal/mol
  CC(C)(C)/C=C/C(=O)CON=O   reaction energy +1.4 ± 0.8 kcal/mol